Isomers by computed energy, kcal/mol (gas phase, electronic energies; best shapes found)

O=CSC1=NNCC1F < C/C(F)=C(\N=N)SC=O < OC1SC2=C(F)CNN21 < C=[NH+][N-]/C(=C/F)SC=O
0, 16 ± 1, 34 ± 1, 40 ± 1

C=C/N=C(/C=N/C)C(=C)OC < C/N=C/C(C1=NC1)=C(/C)OC < C=C(OC)/C(=C/NC)C1C=N1 < C=N/C=C(\C(=C)OC)N1CC1 < C=C(OC)[C@@]1(/C=N/C)[C@@H]2CN21 < C=C(OC)C1(/C=N/C)[C-]2C[NH+]21
0, 15 ± 1, 19 ± 1, 23 ± 1, 31 ± 1, 69 ± 1

C=C(C)C(C)/C(=C/S)CC < CC[C@@]1(C=S)[C@@H](C)C1(C)C < C=C(C)[C@]1(C)[C@H](CC)[C@@H]1S
0, 5 ± 1, 9 ± 1

CC1=C(/N=N/O)C(=O)OC1 < C=C(C)C(=N)C(=O)ON=O < C=C(C)c1nn(O)oc1=O
0, 29 ± 1, 33 ± 1

CN[C@@H]1C[C@](C)(S)C1=O < C/C=C(/ONC)C(C)=S < CNO[C@@]12CC[C@]1(C)S2 < CNOC1=CCC1(C)S
0, 41 ± 1, 46 ± 1, 48 ± 1

CC[C@]1(OC)OCC[C@H]1C < C=C[C@@H](C)[C@@](O)(CC)OC < CC[C@]1(OC)O[C@H](C)[C@H]1C
0, 9 ± 1, 12 ± 1

CSC(C)(C=N)NN=O < CSC1(C)CNON=N1 < CSC1(C)C[N-]O[NH+]=N1
0, 30 ± 1, 85 ± 1

CN=C=CC(C)OC < CO[C@@H](C)[C@H]1CC1=N < COC(C)/C=C1/CN1 < CO[C@@H](C)[C@H]1[C@@H]2CN12 < CO[C@@H](C)[C@@H]1[C@H]2CN12 < C=[NH+]/[C-]=C\C(C)OC
0, 7 ± 1, 14 ± 1, 19 ± 1, 21 ± 1, 45 ± 1

CP(C)C1=CCOC1=N < CP(C)/C(C#N)=C/CO < CP(C)C(=C=N)CC=O < CP(C)C(=C=N)/C=C\O < CP(C)/C=C/COC#N < C=CC1(P(C)C)NC1=O
0, 8 ± 1, 23 ± 1, 25 ± 1, 27 ± 1, 34 ± 1

CC1=C(C=N)SC1=S < C[C@@]12N=C[C@@H]1SC2=S < CC1(C=S)N=CC1=S < CC12NC=C1SC2=S < CC1(C#[S+])NC=C1[S-] < C[C@@]12N=C[C@@]13S[C@@]23S
0, 7 ± 1, 18 ± 1, 37 ± 1, 54 ± 2, 66 ± 1